Computed barriers for different R in [R]C=O with pyrrole ([4+2] cycloaddition) (gas phase, electronic energies; relative to separate molecules; lowest routes found; from a machine-learned potential, ±0.6 kcal/mol)

R = hydroxy: O=CO.c1cc[nH]c1 → O[C@H]1O[C@@H]2C=C[C@H]1N2

barrier, kcal/mol
O=CC(F)(F)F.c1cc[nH]c1 → FC(F)(F)[C@H]1O[C@@H]2C=C[C@H]1N2: 15.8
O=CC=O.c1cc[nH]c1 → O=C[C@H]1O[C@@H]2C=C[C@H]1N2: 19.0
O=C[SiH3].c1cc[nH]c1 → [SiH3][C@H]1O[C@@H]2C=C[C@H]1N2: 19.9
C=CC=O.c1cc[nH]c1 → C=C[C@H]1O[C@@H]2C=C[C@H]1N2: 28.1
O=CO.c1cc[nH]c1 → O[C@H]1O[C@@H]2C=C[C@H]1N2: 38.1